Calculated reactions and barriers (gas phase, electronic energies; reactants and products apart; closed-shell steps only; from a machine-learned potential)

CC([SH+:1]C1=CC1)=[O:2]>>C/C(=[S+:1]\C1=CC1)[OH:2]
broken S1–H3; formed H3–O2
barrier 30.4 ± 0.5 kcal/mol; reaction energy -13.3 ± 0.5 kcal/mol

CC(=O)[SH+:3][C:1]1=C[CH2:2]1>>CC(=O)[S+:3]=[C:1]=C[CH3:2]
broken C1–C2, S3–H4; formed C2–H4
barrier 38.8 ± 0.6 kcal/mol; reaction energy -38.1 ± 0.5 kcal/mol

C[C:4]([SH+:3]C1=[CH:1][CH2:2]1)=[O:5]>>C[CH:4]1[S:3]C(=[CH2:2])[CH:1]=[O+:5]1
broken C1–C2, S3–H6; formed C1–O5, H6–C4
barrier 53.6 ± 0.5 kcal/mol; reaction energy -49.7 ± 0.5 kcal/mol

N=C=[CH:1]OC(=S)N=[S:2]>>[NH+]#C[CH:1]1OC([S-])=N[S:2]1
formed C1–S2
barrier 9.8 ± 2.1 kcal/mol; reaction energy -2.6 ± 2.1 kcal/mol

F[P:2](C#[N:1])[N:3]1CCO[CH2:4]1>>C1C[N:3]=[CH:4]O1.F[P:2]=C=[NH:1]
broken P2–N3, C4–H5; formed N1–H5
barrier 68.9 ± 0.6 kcal/mol; reaction energy 45.6 ± 0.7 kcal/mol

F[P:2](C#[N:1])[N:3]1COC[CH2:4]1>>C1OC[CH:4]=[N:3]1.F[P:2]=C=[NH:1]
broken P2–N3, C4–H5; formed N1–H5
barrier 74.2 ± 0.6 kcal/mol; reaction energy 53.4 ± 0.6 kcal/mol

N#CP(F)N1C[O:3][CH2:2][CH2:1]1>>N#CP(F)N(C[OH:3])[CH:1]=[CH2:2]
broken C1–H4, C2–O3; formed O3–H4
barrier 84.0 ± 0.7 kcal/mol; reaction energy 2.9 ± 0.6 kcal/mol

N#CP(F)N1C[CH2:1][O:2][CH2:3]1>>N#CP(F)N(C[CH3:1])[CH:3]=[O:2]
broken C1–O2, C3–H4; formed C1–H4
barrier 84.3 ± 2.1 kcal/mol; reaction energy -16.1 ± 0.6 kcal/mol

N#CP(F)[N:1]1CO[CH2:3][CH2:2]1>>N#CP(F)[NH:1]CO[CH:3]=[CH2:2]
broken N1–C2, C3–H4; formed N1–H4
barrier 92.8 ± 0.6 kcal/mol; reaction energy 7.4 ± 0.6 kcal/mol

FP(N1CO[CH2:3]C1)[C:2]#[N:1]>>FP1N2CO[CH:3](C2)[C:2]1=[NH:1]
broken C3–H4; formed N1–H4, C2–C3
barrier 106.8 ± 0.7 kcal/mol; reaction energy 11.8 ± 0.7 kcal/mol

C1=[CH:1]OP[CH:2]=C1.ClC[C:3]1=[CH:4]ON1>>ClC[C@@:3]12NO[C@@H:4]1[C@@H:2]1C=C[C@H:1]2OP1
formed C1–C3, C2–C4
barrier 23.8 ± 0.8 kcal/mol; reaction energy -40.4 ± 0.8 kcal/mol

C1=[CH:1]OP[CH:2]=C1.ClC[C:3]1=[CH:4]ON1>>ClC[C@:3]12NO[C@H:4]1[C@@H:1]1C=C[C@H:2]2PO1
formed C1–C4, C2–C3
barrier 25.7 ± 0.8 kcal/mol; reaction energy -38.0 ± 0.9 kcal/mol

C1=[CH:1]OP[CH:2]=C1.ClC[C:3]1=[CH:4]ON1>>ClC[C@:3]12NO[C@H:4]1[C@@H:2]1C=C[C@H:1]2OP1
formed C1–C3, C2–C4
barrier 27.5 ± 0.8 kcal/mol; reaction energy -40.6 ± 0.9 kcal/mol